Calculated relative energies of isomers, kJ/mol (electronic energies, gas phase; best shapes found; ±3 kJ/mol)

| isomer | energy |
|---|---|
| CS[C@@]1(C)SNC(C)(C)[C@H]1C | 0 |
| CS[C@@]1(C)SNC(C)(C)[C@@H]1C | 5 |
| CSC(C)(SN)C(C)=C(C)C | 82 |